Calculated reactions (electronic energies, gas phase; closed-shell steps only; machine-learned potential)

product, barrier (kcal/mol)

Reactions of C[C@@]12CCC(=N1)CC[C@H]2O
CC1=NC2(CCC1O)CC2	69.6 ± 2.2
C[C@]12CC=C(CC[C@H]1O)N2	76.1 ± 2.1
CCC1=NC(C)(C=O)CC1	84.5 ± 0.7